Addition: 15 computed examples (gas phase, no zero-point energy; relative to separate molecules; closed-shell steps only)

(reaction energy; kcal/mol)
BC.CS(=O)/C=C/C=O → CBC(C=O)CS(C)=O: -34.4 ± 0.7
N.NC(=O)/C=C\C=O → N/C(O)=C/C(N)C=O: +0.1 ± 0.6
Br.NC(=O)/C=C/C=O → NC(=O)/C=C/C(O)Br: -11.1 ± 0.6
C=COC.O=C/C=C\S → CO[C@@H](C)[C@H](C=O)C=S: -17.1 ± 0.6
C=CC=O.NN → C=CC(O)NN: -12.5 ± 0.4
O=C/C=C\CCl.P → OC(P)/C=C\CCl: -11.2 ± 0.5
CS/C=C\C=O.c1cc[nH]c1 → CS[C@@H](CC=O)[C@@H]1C=CC=N1: -5.6 ± 0.8
CS(=O)/C=C/C=O.c1cc[nH]c1 → CS(=O)C(C=C=O)C1C=CNC1: -1.0 ± 0.8
C=C/C=C/OC.CC(=O)OCN → C/C=C\C(CC(=O)OCN)OC: -16.1 ± 0.8
C#N.CC(=O)C/C=C/C=O → CC(=O)C/C=C/[C]OC=N: +44.2 ± 0.7
C=CN(C)C.NC(=O)/C=C/C=O → C=CN(C)CO/C(N)=C\CC=O: +6.9 ± 0.8
C=COC.NCc1ccncc1 → C=C(OC)C1C=NCC=C1CN: +6.1 ± 0.8
CC#C/C=C\C=O.c1ccncc1 → CC=C=CC(C=O)c1ccncc1: -17.5 ± 0.9
CBC.O=C/C=C\O → C[BH-](C)/C(C=[OH+])=C/O: +20.2 ± 0.6
O.O=C/C=C/c1ccco1 → O=C/C=C/C1(O)CC=CO1: +5.6 ± 0.4